Easiest reactions found, calculated (electronic energies, gas phase; products apart; machine-learned potential, ±3 kJ/mol)

Reactant: C[C@@]1(Cl)C[C@@H]1O
Product: C=C(C)C=O.Cl
Barrier: 140 kJ/mol
Reaction energy: -21 kJ/mol

Reactant: CC1(/C(O)=[O+]/CCCO)[BH2-]C1
Product: CC1(C#[O+])[BH2-]C1.OCCCO
Barrier: 200 kJ/mol
Reaction energy: 62 kJ/mol

Reactant: CC1(/C(O)=[O+]/CCCO)[BH2-]C1
Product: C=O.CC/[O+]=C(\O)C1(C)[BH2-]C1
Barrier: 414 kJ/mol
Reaction energy: 88 kJ/mol